Calculated relative energies of isomers, kcal/mol (gas phase, electronic energies; best shapes found; ±0.7 kcal/mol)

C=C(C)C(N)C(=O)O  0.0
CC1(C)OC1(O)C=N  26.6
C=C(C)O/C(O)=C\N  31.9

---

CS(=O)CC(=N)OCC(C)(C)C  0.0
CS(=O)C1NC1OCC(C)(C)C  29.0
C[S+](CC(=N)[O-])OCC(C)(C)C  30.4